Easiest reactions found, calculated (gas phase, no zero-point energy; relative to separate molecules; products apart, ions in contact; closed-shell steps only)

Reactions of CCCC=C=C=C(C)Cl
  C=C.C=CC=C=C(C)Cl   Ea = 59.9 ± 0.6 kcal/mol, energy change 18.8 ± 0.6 kcal/mol  (loss of ethylene)
  C=C=C=C=CCCC.Cl   Ea = 62.1 ± 0.6 kcal/mol, energy change 27.7 ± 0.7 kcal/mol  (loss of hydrogen chloride)
  C[C@H]1C[C@@H]1C#C[C@H](C)Cl   Ea = 76.7 ± 0.6 kcal/mol, energy change -0.5 ± 0.6 kcal/mol

---

Reactions of C[C@H]1C[C@H](S)[C@@H]2N[C@@H]21
  C[C@@H]1[CH-][NH+]=C[C@@H](S)C1   Ea = 54.2 ± 2.1 kcal/mol, energy change 12.0 ± 0.6 kcal/mol  (ring opening)
  C[C@@H]1C=NC[C@@H](S)C1   Ea = 61.0 ± 0.6 kcal/mol, energy change -17.3 ± 0.6 kcal/mol
  C[C@@H]1CN=C[C@@H](S)C1   Ea = 62.0 ± 0.6 kcal/mol, energy change -17.5 ± 0.6 kcal/mol
  C[C@@H](CC=S)[C@@H]1CN1   Ea = 80.6 ± 0.6 kcal/mol, energy change 14.2 ± 0.6 kcal/mol

---

Reactions of C=CC(=C)CBr.N/C(F)=C/CO
  N[C@]1(F)CC=C(CBr)C[C@H]1CO   Ea = 26.3 ± 0.8 kcal/mol, energy change -50.4 ± 0.8 kcal/mol  ([4+2] cycloaddition)
  C=C(CBr)[C@H](C)[C@@](N)(F)/C=C/O   Ea = 39.0 ± 0.8 kcal/mol, energy change -28.8 ± 0.8 kcal/mol  (addition)
  C/C(=C\CN/C(F)=C/CO)CBr   Ea = 46.5 ± 0.8 kcal/mol, energy change -17.4 ± 0.8 kcal/mol  (addition)
  C=CC(C)(CBr)OC/C=C(/N)F   Ea = 52.1 ± 0.8 kcal/mol, energy change -13.5 ± 0.8 kcal/mol  (addition)
  C=C(CBr)CCOC/C=C(/N)F   Ea = 54.5 ± 0.8 kcal/mol, energy change -13.1 ± 0.8 kcal/mol  (addition)

---

Reactions of C=C=C(NCN)OC
  C=CC(=N)OC.C=N   Ea = 39.6 ± 0.6 kcal/mol, energy change -9.6 ± 0.6 kcal/mol
  C=C1[NH2+]CN[C-]1OC   Ea = 44.2 ± 0.6 kcal/mol, energy change 40.2 ± 0.6 kcal/mol  (ring closure (ring of 5))
  C=C=C(N=C)OC.N   Ea = 50.6 ± 0.6 kcal/mol, energy change 14.3 ± 0.6 kcal/mol  (loss of ammonia)
  C=C/C(=N/CN)OC   Ea = 50.6 ± 0.6 kcal/mol, energy change -19.0 ± 0.6 kcal/mol  ([1,3] hydrogen shift)
  C=O.CC#CNCN   Ea = 54.3 ± 0.6 kcal/mol, energy change 14.8 ± 0.6 kcal/mol  (loss of formaldehyde)
  C=C=C(N)OC.C=N   Ea = 63.6 ± 0.6 kcal/mol, energy change 19.4 ± 0.6 kcal/mol
  C=C=C=NCN.CO   Ea = 63.6 ± 0.6 kcal/mol, energy change 22.4 ± 0.6 kcal/mol  (loss of methanol)

---

Reactions of CCO/C(=N\O)NC
  C=C.CNC(=O)NO   Ea = 45.8 ± 0.6 kcal/mol, energy change 2.5 ± 0.6 kcal/mol  (loss of ethylene)
  CCO.CN=C=NO   Ea = 58.3 ± 0.6 kcal/mol, energy change 31.0 ± 0.6 kcal/mol  (loss of ethanol)
  C=C.CN/C(O)=N/O   Ea = 63.0 ± 0.6 kcal/mol, energy change 10.2 ± 0.6 kcal/mol  (loss of ethylene)
  CCN(O)C(=O)NC   Ea = 67.2 ± 0.6 kcal/mol, energy change -23.7 ± 0.6 kcal/mol  ([1,3] shift of a group)

---

Reactions of C[C@H]1CC(=S)[Si@](C)(F)O1
  C=CO[Si](C)(F)C(=C)S   Ea = 49.1 ± 0.7 kcal/mol, energy change 15.2 ± 0.6 kcal/mol
  C[C@H]1C=C(S)[Si@](C)(F)O1   Ea = 58.3 ± 0.6 kcal/mol, energy change -5.0 ± 0.6 kcal/mol  ([1,3] hydrogen shift)
  C=C(C)O[Si](C)(F)C=S   Ea = 61.7 ± 0.7 kcal/mol, energy change 15.3 ± 0.6 kcal/mol
  C=CCC(=S)[Si](C)(O)F   Ea = 63.0 ± 0.6 kcal/mol, energy change 6.5 ± 0.6 kcal/mol
  CC(=O)CC(=S)[SiH](C)F   Ea = 74.8 ± 0.6 kcal/mol, energy change 34.7 ± 0.6 kcal/mol

---

Reactions of N#C/C(CF)=N\S
  FCc1[c-][nH+]sn1   Ea = 36.8 ± 0.5 kcal/mol, energy change 19.2 ± 0.5 kcal/mol
  N#C/C(=C\F)NS   Ea = 65.2 ± 0.5 kcal/mol, energy change 8.0 ± 0.5 kcal/mol  ([1,3] hydrogen shift)

---

Reactions of ClC1(Cl)CCC[SiH2]C1
  C=C(Cl)CCC[SiH2]Cl   Ea = 45.7 ± 0.6 kcal/mol, energy change -11.2 ± 0.6 kcal/mol
  Cl.ClC1=C[SiH2]CCC1   Ea = 49.7 ± 0.6 kcal/mol, energy change 15.0 ± 0.6 kcal/mol  (loss of hydrogen chloride)
  ClCC1(Cl)CCC[SiH2]1   Ea = 57.9 ± 0.6 kcal/mol, energy change 5.9 ± 0.6 kcal/mol
  ClCC1(Cl)CC[SiH2]C1   Ea = 73.0 ± 0.6 kcal/mol, energy change 0.7 ± 0.6 kcal/mol
  C=CC(Cl)(Cl)C[SiH2]C   Ea = 96.2 ± 2.1 kcal/mol, energy change 21.0 ± 0.6 kcal/mol

---

Reactions of O=C1CCC=NC1COCS
  C=S.O=C1CCC=NC1CO   Ea = 42.6 ± 0.8 kcal/mol, energy change 18.4 ± 0.8 kcal/mol
  N=CCCC(=O)/C=C/OCS   Ea = 68.8 ± 0.9 kcal/mol, energy change 11.6 ± 0.8 kcal/mol
  OC1=C(COCS)N=CCC1   Ea = 73.2 ± 0.8 kcal/mol, energy change 4.3 ± 0.8 kcal/mol  ([1,3] hydrogen shift)
  O=C1CC/C=N\CCOCS1   Ea = 75.8 ± 0.8 kcal/mol, energy change 3.1 ± 0.8 kcal/mol
  CC/C=N\C(=C=O)COCS   Ea = 90.4 ± 0.8 kcal/mol, energy change 26.9 ± 0.8 kcal/mol

---

Reactions of S=C1N=C=CO1.SC1CCNO1
  [S-]c1nc([NH+]2CCC(S)O2)co1   Ea = 2.1 ± 2.2 kcal/mol, energy change -56.3 ± 2.2 kcal/mol  (addition)
  S=C1N=CC=[O+]1.[S-]C1CCNO1   Ea = 3.0 ± 2.3 kcal/mol, energy change -34.0 ± 2.2 kcal/mol  (hydrogen transfer between molecules)

---

Reactions of CCOC1NO1.NC=C=O
  CCOC=O.N/C=C1\NO1   Ea = 32.2 ± 0.8 kcal/mol, energy change -8.7 ± 0.7 kcal/mol
  C[C@H](O[C@H]1NO1)[C@H](N)C=O   Ea = 39.1 ± 0.8 kcal/mol, energy change -30.4 ± 0.7 kcal/mol  (addition)

---

Reactions of CC[C@](C)(C[C@@H](C)S)N(C)N
  C=N[C@](C)(CC)C[C@@H](C)S.N   Ea = 74.2 ± 0.8 kcal/mol, energy change -9.8 ± 0.8 kcal/mol  (loss of ammonia)